Computed reactions, easiest found (gas phase, no zero-point energy; relative to the pair in contact; from a machine-learned potential)

C=[N+]([O-])[O-].O=C=CO

| product | reaction energy (kcal/mol) | barrier (kcal/mol) | kind |
|---|---|---|---|
| C=[N+]([O-])O/C([O-])=C\O | -2.3 ± 0.6 | 0.3 ± 0.6 | addition |
| C=[N+]([O-])C([O-])(O)C=O | -49.9 ± 0.6 | 44.9 ± 2.1 |  |